Calculated relative energies of isomers, kcal/mol (gas phase, electronic energies; best shapes found; from a machine-learned potential, ±0.6 kcal/mol)

isomer,energy
C[C@@H](Cl)C[C@H](O)ON,0.0
C[C@@H](CCl)[C@H](O)ON,2.2
NOC(O)CCCCl,3.3

isomer,energy
CC(=O)[C@@H](CN)[C@@H](C)N=C=O,0.0
C=C[C@](O)(CN)[C@@H](C)N=C=O,12.1
C[C@@H](N=C=O)[C@]1(CN)O[C@@H]1C,22.9

isomer,energy
C[Si]1(Cl)CCCC1,0.0
C=CC[Si](C)(C)Cl,11.2
C/C=C\[Si](C)(C)Cl,11.6
C=CC[SiH](C)CCl,56.1
C[Si]1(C)CC1CCl,60.7

isomer,energy
C=C[C@@H]1CO[C@@H](N=[N+]=[N-])C1,0.0
C=CC(CC=O)CN=[N+]=[N-],4.9
C=CC1CO/C(=N\N=N)C1,5.2